[R]C(=C)C with dimethylamine (addition): calculated barriers for 6 substituents R (gas phase, electronic energies; relative to separate molecules; lowest routes found; from a machine-learned potential, ±0.6 kcal/mol)

R = aminomethyl: C=C(C)CN.CNC → CN(C)C(C)(C)CN

barrier, kcal/mol
C=C(C)OC.CNC → COC(C)(C)N(C)C: 51.9
C=C(C)C(F)F.CNC → CN(C)C(C)(C)C(F)F: 48.3
C=C(C)C.CNC → CN(C)C(C)(C)C: 48.8
C=C(C)CN.CNC → CN(C)C(C)(C)CN: 46.2
C=C(C)S.CNC → CN(C)C(C)(C)S: 46.6
C=C(C)P(C)C.CNC → CN(C)C(C)(C)P(C)C: 50.9